Isomers by computed energy, kcal/mol (gas phase, electronic energies; best shapes found; machine-learned potential, ±0.4 kcal/mol)

O=C1C(O)=N[C@H]2O[C@@H]12  0.0
O=C1C(O)=CC=[N+]1[O-]  27.6
O=C1C(O)=CC2ON12  29.1

---

C[C@H]1C(N)=CC[C@@H]1[C@@H](O)F  0.0
NC1=CCC[C@@H]1C[C@@H](O)F  1.8
C=C[C@@]1(N)O[C@@H](F)C[C@H]1C  6.9
C=C=C(N)[C@H](C)C[C@@H](O)F  32.0

---

C=COC(=O)C(C)CC  0.0
C=CC(CC)C(=O)OC  2.9
C=CO/C(=C\CC)OC  38.2

---

CC1(C)OC=CC(=O)C1=O  0.0
CC1(C)OCC(=C=O)C1=O  1.4
C=C1OC(C)(C)C(=O)C1=O  5.7
C#CC(=O)C(=O)C(C)(C)O  33.4
CC1(C)OC=C=C(O)C1=O  46.9